Lowest calculated barriers found (gas phase, no zero-point energy; reactants and products apart; closed-shell steps only; from a machine-learned potential)

C=C(Cl)C1=NOC1=C
→ C=C(Cl)C#N.C=C=O: energy change -36 ± 1 kcal/mol, barrier 28 ± 2 kcal/mol  (retro-[2+2] cycloaddition)
→ C=C=C(N=O)C(=C)Cl: energy change +19 ± 1 kcal/mol, barrier 44 ± 1 kcal/mol  (ring opening)

---

COCC/C=C/c1ccncc1
→ C.O=CC/C=C/c1ccncc1: energy change -1 ± 1 kcal/mol, barrier 90 ± 2 kcal/mol  (loss of methane)

---

C/C=C1/NCS1.CC1=CC(C)C1
→ C[C@@H](C1=NCS1)[C@]1(C)C[C@H](C)C1: energy change -38 ± 1 kcal/mol, barrier 25 ± 1 kcal/mol  (addition)

---

CC(=O)OC(=O)CC=O
→ CC(=O)O.O=C=CC=O: energy change +18 ± 1 kcal/mol, barrier 31 ± 1 kcal/mol  (loss of acetic acid)
→ C=C=O.O=CCC(=O)O: energy change +27 ± 1 kcal/mol, barrier 40 ± 1 kcal/mol  (loss of ketene)
→ CC(=O)OC(=O)/C=C/O: energy change +4 ± 1 kcal/mol, barrier 63 ± 1 kcal/mol  ([1,3] hydrogen shift)
→ CC(=O)OC(=O)/C=C\O: energy change -2 ± 1 kcal/mol, barrier 64 ± 1 kcal/mol  ([1,3] hydrogen shift)
→ CC(=O)O/C(O)=C/C=O: energy change +3 ± 1 kcal/mol, barrier 65 ± 1 kcal/mol  ([1,3] hydrogen shift)
→ CC(=O)O/C(O)=C\C=O: energy change +11 ± 1 kcal/mol, barrier 66 ± 1 kcal/mol  ([1,3] hydrogen shift)
→ CC(=O)CC=O.O=C=O: energy change -7 ± 1 kcal/mol, barrier 67 ± 1 kcal/mol  (loss of carbon dioxide)

---

CC/C=C/C/C(C)=N\O
→ CCC[C@@H]1C[C@]1(C)N=O: energy change +20 ± 1 kcal/mol, barrier 46 ± 1 kcal/mol
→ C=C(C/C=C/CC)NO: energy change +16 ± 1 kcal/mol, barrier 69 ± 1 kcal/mol  ([1,3] hydrogen shift)
→ CCC1CCC(C)=NO1: energy change -11 ± 1 kcal/mol, barrier 70 ± 1 kcal/mol
→ C/C=C/CC.CC#[N+][O-]: energy change +33 ± 1 kcal/mol, barrier 77 ± 1 kcal/mol

---

Br.COCC=O
→ COCC(O)Br: energy change -15 ± 1 kcal/mol, barrier 17 ± 1 kcal/mol  (addition)
→ COC.O=CBr: energy change 0 ± 1 kcal/mol, barrier 51 ± 1 kcal/mol
→ CBr.O=CCO: energy change -9 ± 1 kcal/mol, barrier 51 ± 1 kcal/mol
→ COCC(=O)Br.[H][H]: energy change +5 ± 1 kcal/mol, barrier 51 ± 1 kcal/mol